Calculated barriers (electronic energies, gas phase; relative to separate molecules; ±0.9 kcal/mol)

product, barrier (kcal/mol)

Reactions of C=C=C(C)OP.F/C(S)=C1\CN1
C=C[C@](C)(OP)[C@]1(C(F)=S)CN1	9  (addition)
C=C[C@](C)(OP)[C@@]1(C(F)=S)CN1	11  (addition)
C=C([C@H](C)OP)[C@]1(C(F)=S)CN1	22  (addition)
C/C(=C\CC(F)(S)C1=NC1)OP	27  (addition)